Calculated reactions (gas phase, electronic energies; reactants and products apart; closed-shell steps only)

reactant: CC(=[O:3])[OH:4].C[C:1](OCC(N)=O)=[O:2]
product: CC([O:3][C:1](C)(OCC(N)=O)[OH:2])=[O:4]
bonds: broken O4–H5; formed C1–O3, O2–H5
reaction energy: +3 ± 4 kJ/mol
barrier: 69 ± 4 kJ/mol

reactant: CC(=O)[OH:3].C[C:2](=O)[O:1]CC(N)=O
product: CC(=O)[O:3][C:2](C)=O.NC(=O)C[OH:1]
bonds: broken O1–C2, O3–H4; formed O1–H4, C2–O3
reaction energy: +54 ± 4 kJ/mol
barrier: 212 ± 4 kJ/mol

reactant: CC(=[O:3])[OH:4].N[C:1](CB(O)O)=[O:2]
product: CC([O:3][C:1](N)(CB(O)O)[OH:2])=[O:4]
bonds: broken O4–H5; formed C1–O3, O2–H5
reaction energy: +27 ± 3 kJ/mol
barrier: 70 ± 3 kJ/mol

reactant: CC(=[O:3])[OH:4].CN(C)N[C:1](C)=[O:2]
product: CC([O:3][C:1](C)(NN(C)C)[OH:2])=[O:4]
bonds: broken O4–H5; formed C1–O3, O2–H5
reaction energy: +15 ± 3 kJ/mol
barrier: 45 ± 3 kJ/mol

reactant: CC(=[O:1])[NH:2]N(C)C.C[C:3](O)=[O:4]
product: C/C([O:1][C:3](C)(O)[OH:4])=[N:2]/N(C)C
bonds: broken N2–H5; formed O1–C3, H5–O4
reaction energy: +48 ± 3 kJ/mol
barrier: 173 ± 3 kJ/mol

reactant: CC(=[O:3])[OH:4].C[C:1](NO)=[O:2]
product: CC([O:3][C:1](C)(NO)[OH:2])=[O:4]
bonds: broken O4–H5; formed C1–O3, O2–H5
reaction energy: +8 ± 3 kJ/mol
barrier: 54 ± 3 kJ/mol

reactant: CC(=O)[NH:1]O.C[C:2](O)=[O:3]
product: CC(=O)[N:1](O)[C:2](C)(O)[OH:3]
bonds: broken N1–H4; formed N1–C2, H4–O3
reaction energy: +10 ± 3 kJ/mol
barrier: 168 ± 3 kJ/mol

reactant: C[C:1](NO)=[O:2].OC([CH3:3])=[O:4]
product: C[C:1](NO)([OH:2])[O:4]C(O)=[CH2:3]
bonds: broken C3–H5; formed C1–O4, O2–H5
reaction energy: +113 ± 3 kJ/mol
barrier: 182 ± 3 kJ/mol

reactant: CC(=O)N[OH:1].C[C:2](=O)[OH:3]
product: CC(=O)N[O:1][C:2](C)=O.[OH2:3]
bonds: broken O1–H4, C2–O3; formed O1–C2, H4–O3
reaction energy: +6 ± 3 kJ/mol
barrier: 182 ± 3 kJ/mol

reactant: C[C:3](O)=[O:4].ONC([CH3:1])=[O:2]
product: C[C:3](O)([O:2]C(NO)=[CH2:1])[OH:4]
bonds: broken C1–H5; formed O2–C3, H5–O4
reaction energy: +109 ± 3 kJ/mol
barrier: 196 ± 3 kJ/mol

reactant: FC(F)(F)c1ccc(CC(=[O:1])[NH2:2])cc1.O=[C:4]([CH3:3])[OH:5]
product: FC(F)(F)c1ccc(CC([OH:1])=[NH:2])cc1.O=[C:4]=[O:5].[CH4:3]
bonds: broken N2–H6, C3–C4, O5–H7; formed O1–H7, H6–C3
reaction energy: +17 ± 5 kJ/mol
barrier: 233 ± 5 kJ/mol

reactant: COCCC(=[O:1])[NH2:2].C[C:3](O)=[O:4]
product: COCCC([O:1][C:3](C)(O)[OH:4])=[NH:2]
bonds: broken N2–H5; formed O1–C3, H5–O4
reaction energy: +54 ± 3 kJ/mol
barrier: 100 ± 3 kJ/mol

reactant: CC(=O)[OH:3].C[C:1](NCO)=[O:2]
product: CC(=O)[O:3][C:1](C)(NCO)[OH:2]
bonds: broken O3–H4; formed C1–O3, O2–H4
reaction energy: +32 ± 3 kJ/mol
barrier: 109 ± 3 kJ/mol

reactant: CC(=O)[NH:1][CH2:2][F:3].N
product: CC(=O)[N:1]=[CH2:2].N.[FH:3]
bonds: broken N1–H4, C2–F3; formed F3–H4
reaction energy: +101 ± 2 kJ/mol
barrier: 155 ± 2 kJ/mol

reactant: C[C:1](NCF)=[O:2].[NH3:3]
product: C[C:1](NCF)([OH:2])[NH2:3]
bonds: broken N3–H4; formed C1–N3, O2–H4
reaction energy: +7 ± 2 kJ/mol
barrier: 179 ± 2 kJ/mol

reactant: C[C:1](=O)[NH:2]CF.[NH3:3]
product: C[C:1](=O)[NH2:3].FC[NH2:2]
bonds: broken C1–N2, N3–H4; formed C1–N3, N2–H4
reaction energy: 0 ± 2 kJ/mol
barrier: 213 ± 2 kJ/mol

reactant: N[C:2](=O)[CH2:1]C1CC1.[NH3:3]
product: C1CC1[CH3:1].N[C:2](=O)[NH2:3]
bonds: broken C1–C2, N3–H4; formed C1–H4, C2–N3
reaction energy: -16 ± 2 kJ/mol
barrier: 362 ± 2 kJ/mol

reactant: C[C:1](N)=[O:2].[NH3:3]
product: C[C:1](N)([OH:2])[NH2:3]
bonds: broken N3–H4; formed C1–N3, O2–H4
reaction energy: +13 ± 1 kJ/mol
barrier: 182 ± 2 kJ/mol

reactant: N[C:2](=O)[CH3:1].[NH3:3]
product: N[C:2](=O)[NH2:3].[CH4:1]
bonds: broken C1–C2, N3–H4; formed C1–H4, C2–N3
reaction energy: -28 ± 1 kJ/mol
barrier: 357 ± 2 kJ/mol

reactant: CC(=O)[NH:1][N+](=O)[O-:2].[NH3:3]
product: CC(=O)/[N:1]=[N+](\[O-])[OH:2].[NH3:3]
bonds: broken N1–H4, N3–H5; formed O2–H5, H4–N3
reaction energy: +56 ± 2 kJ/mol
barrier: 39 ± 2 kJ/mol

reactant: CC(=O)[NH:1][N+:2]([O-])=[O:3].[NH3:4]
product: CC(=O)[NH:1][NH2:4].O=[N:2][OH:3]
bonds: broken N1–N2, N4–H5; formed N1–N4, O3–H5
reaction energy: +3 ± 2 kJ/mol
barrier: 294 ± 9 kJ/mol

reactant: CS(=O)C[C:1](N)=[O:2].[NH3:3]
product: CS(=O)C[C:1](N)([OH:2])[NH2:3]
bonds: broken N3–H4; formed C1–N3, O2–H4
reaction energy: +21 ± 2 kJ/mol
barrier: 192 ± 2 kJ/mol